Isomers, calculated energies in kcal/mol (gas phase, electronic energies; best shapes found; from a machine-learned potential, ±0.7 kcal/mol)

CC[SiH](C(C)=S)N(C)CO  0.0
C=C(S)[SiH](CC)N(C)CO  2.4
CC/[Si](=C(/C)S)N(C)CO  23.6

C=C/C(S)=C(/N)F  0.0
C=CC(S)C(=N)F  1.2
C/C=C(\[S-])C(=[NH2+])F  7.2
NC1(F)CC=C1S  8.1

C[C@@]12CN[C@@](F)(CCO1)CS2  0.0
C=C[C@@]1(F)NC[C@](C)(SC)O1  8.8
CSC1(C)CNC(F)=CCO1  17.6
C=C(CN/C(F)=C\CO)SC  31.5

N=C1OCCC1S  0.0
N=CC(S)CC=O  12.1
SC1C=NOCC1  40.3
C1C[C@@H]2S[C@@H]2NO1  48.9
C=CC(S)/C=N\O  50.3
C=CC(S)CN=O  65.7
SC1[C]NOCC1  74.5

COCCOC(=S)C(C)=S  0.0
C=C(S)C(=S)OCCOC  1.7
C=C1SC1(S)OCCOC  24.6

C=CC(C)(C=C)C[SiH](C)Cl  0.0
C=C[C@@]1(C)C[Si@@H](C)C[C@@H]1Cl  11.6
C=C[C@@]1(C)C[Si@@H](C)C[C@H]1Cl  11.7
C=CC(C)(C[SiH2]C)C(=C)Cl  38.0
C[SiH2]C[C@@]1(C)[C@@H]2CC[C@@]21Cl  47.4